Computed reactions, easiest found (gas phase, no zero-point energy; ±0.6 kcal/mol)

product, barrier, reaction energy (kcal/mol)

CC/N=C(/N)C(C)(C)O
CCNC(=N)C(C)(C)O	44	-7  ([1,3] hydrogen shift)